Lowest calculated barriers found (gas phase, electronic energies; relative to the pair in contact; products in contact; ±3 kJ/mol)

{"reactant": "C[O-].S=C=NCc1cccs1", "reactions_kj_mol": [{"product": "CO.S=[C-]/N=C/c1cccs1", "barrier": 2, "reaction_energy": -43, "type": "hydrogen transfer between molecules"}, {"product": "CO/C([S-])=N\\Cc1cccs1", "barrier": 28, "reaction_energy": -121, "type": "addition"}]}